Calculated start, saddle point and product (gas phase, electronic energies; ±2 kJ/mol)

C/C=C(\CPOC)SC → C/C=C(\C=P)SC.CO (loss of methanol)

Start (Å)
C 0.451 2.155 -0.769
C -0.140 1.492 0.434
C 0.077 0.233 0.849
C 0.990 -0.747 0.172
P 0.056 -1.815 -1.014
O -0.150 -0.755 -2.256
C -1.495 -0.377 -2.538
S -0.912 -0.367 2.188
C 0.352 -0.917 3.354
H 1.016 3.041 -0.474
H -0.345 2.496 -1.434
H 1.097 1.497 -1.341
H -0.825 2.090 1.025
H 1.797 -0.239 -0.356
H 1.445 -1.418 0.904
H 1.213 -2.443 -1.533
H -1.478 0.187 -3.465
H -1.900 0.247 -1.741
H -2.131 -1.255 -2.658
H 1.059 -0.118 3.559
H -0.179 -1.168 4.270
H 0.874 -1.804 3.004

Saddle point (Å), 253 kJ/mol above the start
C 0.178 2.372 -0.431
C -0.310 1.636 0.775
C -0.127 0.331 1.043
C 0.649 -0.617 0.200
P -0.214 -1.899 -0.610
O 0.283 -1.001 -2.235
C -0.794 -0.356 -2.932
S -0.978 -0.303 2.475
C 0.341 -1.234 3.275
H 0.759 3.246 -0.134
H -0.660 2.740 -1.028
H 0.808 1.750 -1.062
H -0.868 2.219 1.499
H 0.690 -0.369 -1.365
H 1.669 -0.814 0.514
H 0.851 -2.800 -0.829
H -0.366 0.313 -3.671
H -1.417 0.204 -2.232
H -1.393 -1.117 -3.423
H 1.140 -0.573 3.603
H -0.104 -1.716 4.142
H 0.735 -1.996 2.607

Product (Å), 107 kJ/mol from the start
C 1.587 1.932 -0.458
C 0.422 1.438 0.339
C 0.156 0.152 0.658
C 1.025 -0.955 0.296
P 0.585 -2.581 0.426
O -0.243 -0.436 -2.723
C -1.594 -0.084 -2.480
S -1.394 -0.212 1.444
C -0.833 -0.689 3.095
H 2.361 2.336 0.197
H 1.267 2.741 -1.114
H 2.027 1.157 -1.079
H -0.289 2.181 0.680
H 0.083 -0.884 -1.940
H 2.007 -0.688 -0.076
H 1.812 -3.083 -0.080
H -1.675 0.729 -1.753
H -2.177 -0.933 -2.121
H -2.013 0.252 -3.424
H -0.356 0.154 3.589
H -1.726 -0.973 3.648
H -0.158 -1.538 3.051

Bond lengths, start to saddle to product (Å; atoms in order): C4–H14 1.09, 1.59, 2.43; P5–O6 1.65, 1.92, 3.90; O6–H14 2.77, 1.15, 0.96


C/N=C(/O)CO → CNC(=O)CO ([1,3] hydrogen shift)

Start (Å)
C -1.466 -0.579 -1.133
N -0.739 -1.053 0.026
C 0.239 -0.409 0.493
O 0.895 -0.901 1.578
C 0.908 0.861 0.033
O 1.256 1.702 1.111
H -1.180 -1.167 -2.005
H -2.529 -0.740 -0.966
H -1.313 0.477 -1.365
H 0.434 -1.713 1.820
H 1.792 0.577 -0.550
H 0.249 1.430 -0.613
H 1.642 1.147 1.793

Saddle point (Å), 131 kJ/mol above the start
C -1.342 -0.851 -1.112
N -0.576 -1.015 0.101
C 0.323 -0.226 0.599
O 0.758 -0.757 1.697
C 0.882 1.066 0.097
O 1.524 1.781 1.121
H -1.008 -1.552 -1.875
H -2.393 -1.041 -0.909
H -1.244 0.161 -1.504
H -0.141 -1.586 1.235
H 1.574 0.832 -0.719
H 0.082 1.681 -0.314
H 1.747 1.143 1.807

Product (Å), -63 kJ/mol from the start
C -1.097 -0.863 -1.107
N -0.511 -1.056 0.201
C 0.355 -0.234 0.829
O 0.842 -0.505 1.916
C 0.721 1.081 0.158
O 1.617 1.781 0.968
H -0.653 -1.526 -1.848
H -2.168 -1.047 -1.067
H -0.947 0.162 -1.432
H -0.690 -1.918 0.689
H 1.166 0.879 -0.821
H -0.187 1.669 -0.005
H 1.740 1.212 1.744

Bond lengths, start to saddle to product (Å; atoms in order): O4–H10 0.96, 1.31, 2.42; N2–H10 2.24, 1.34, 1.01